Calculated reaction energies (electronic energies, gas phase; reactants and products apart; from a machine-learned potential, ±0.8 kcal/mol)

**C=CC#C/C=C(/N)S**

| product | reaction energy (kcal/mol) | kind |
|---|---|---|
| C=CC#CCC(N)=S | -11 | [1,3] hydrogen shift |
| C=CC#CCC(=N)S | 0 | [1,3] hydrogen shift |

**C1COSO1.CNP(C)C**

| product | reaction energy (kcal/mol) | kind |
|---|---|---|
| CN(SOCCO)P(C)C | -22 |  |
| C.CNP(C)C1COSO1 | -2 |  |

**O=C1C2C(=O)N12.OC1=C([SiH3])C1**

| product | reaction energy (kcal/mol) | kind |
|---|---|---|
| O=C1C=C(O)N1C1([SiH3])CC1=O | -58 |  |
| O=C1[C@@H]2N1[C@]2(O)[C@]1([SiH3])CC1=O | -34 | addition |

**C=C(S)C(C)F.C=C[C@@H]1C[C@H]1O**

| product | reaction energy (kcal/mol) | kind |
|---|---|---|
| C[C@@H](F)C(=S)CCC[C@@H]1C[C@H]1O | -27 | addition |
| C[C@@H](F)C(=S)C[C@H](C)[C@@H]1C[C@H]1O | -27 | addition |
| C/C(F)=C(/S)C[C@H](C)[C@@H]1C[C@H]1O | -25 | addition |

**C[C@@H]1S[C@@](S)(C#N)C1=O**

| product | reaction energy (kcal/mol) | kind |
|---|---|---|
| CC(S)C(=O)C(=S)C#N | +5 |  |

**CC(=O)NCF.CC[Si](C)(C)S**

| product | reaction energy (kcal/mol) | kind |
|---|---|---|
| CC[Si](C)(C)SC(C)(O)NCF | +6 | addition |